Calculated reactions, lowest barriers found (gas phase, electronic energies; reactants and products apart; machine-learned potential, ±0.8 kcal/mol)

product, reaction energy, barrier (kcal/mol)

From Br.COCOC
CO.COCBr	0.3	27.9
CBr.COCO	-6.5	51.1
COCOCBr.[H][H]	15.0	68.2


From Br.COCOCc1ccco1
COCOCC1(Br)C=CCO1	-2.2	19.6
COCOCC1(Br)CC=CO1	-2.3	27.5
COCOC[C@@H]1OC=C[C@H]1Br	-2.1	30.3
COCOCC1=CCC(Br)O1	-4.9	34.1